Loss of chloromethane: 7 computed examples (gas phase, no zero-point energy; products apart; closed-shell steps only; ±3 kJ/mol)

(reaction energy, barrier; kJ/mol)
CCCC(O)(Cl)OC>>CCCC(=O)O.CCl  -40  256
C=C(C)C(O)(CCl)OC>>C=C(C)C(=O)OC.CCl  -20  311
COC(O)(CCl)c1ccc(Cl)cc1>>CCl.COC(=O)c1ccc(Cl)cc1  -19  315
COC(O)(CCl)CCC#N>>CCl.COC(=O)CCC#N  -3  365
C=C(C)CC(O)(CCl)OC>>C=C(C)CC(=O)OC.CCl  0  337
COC(O)(CCl)c1ccco1>>CCl.COC(=O)c1ccco1  -14  319
C#CCC(O)(CCl)OC>>C#CCC(=O)OC.CCl  5  338